Computed reactions, easiest found (gas phase, electronic energies; relative to separate molecules; ±0.9 kcal/mol)

Reactions of C#[N+][O-].NCc1ccc(Cl)cc1

| product | reaction energy (kcal/mol) | barrier (kcal/mol) |
|---|---|---|
| NCC1=C[C@@H]2ON=C[C@]2(Cl)C=C1 | -12 | 25 |
| NC[C@]12C=C[C@](Cl)(C=C1)C=[N+]2[O-] | +8 | 41 |
| NC[C@]1(C#[N+][O-])C=C[C@H](Cl)C=C1 | +8 | 48 |